Easiest reactions found, calculated (gas phase, no zero-point energy; relative to separate molecules; closed-shell steps only)

**C/C(C=O)=C/O.CCB(C)C=O**

| product | barrier (kcal/mol) | reaction energy (kcal/mol) |
|---|---|---|
| CCB(C)[C@H]1OC=C(C)[C@H](O)O1 | 19 ± 1 | -15 ± 1 |

**C=CCCl.CCO**

| product | barrier (kcal/mol) | reaction energy (kcal/mol) |
|---|---|---|
| CCOC(C)CCl | 50 ± 1 | -20 ± 1 |
| CCOCCCCl | 51 ± 1 | -19 ± 1 |
| C[C@H](O)[C@H](C)CCl | 90 ± 1 | -29 ± 1 |

**C=CC(=C)OC.ClC/C=C\Br**

| product | barrier (kcal/mol) | reaction energy (kcal/mol) |
|---|---|---|
| COC1=CC[C@H](Br)[C@H](CCl)C1 | 25 ± 1 | -50 ± 1 |
| COC1=CC[C@H](CCl)[C@H](Br)C1 | 27 ± 1 | -49 ± 1 |

**COc1ccc(/C=C/CCl)cc1**

| product | barrier (kcal/mol) | reaction energy (kcal/mol) |
|---|---|---|
| COC1=C[C@H]2C(=C[C@@H]2CCl)C=C1 | 58 ± 1 | 41 ± 1 |

**CC#CC(C)/C(Cl)=C/C=C/C**

| product | barrier (kcal/mol) | reaction energy (kcal/mol) |
|---|---|---|
| CC1=C2[C@H](C)[C@@]2(Cl)C=C[C@H]1C | 51 ± 1 | 3 ± 1 |
| CC1=C2[C@H](C)[C@]2(Cl)C=C[C@@H]1C | 51 ± 1 | 1 ± 1 |

**S/C=C\CCl.c1ccoc1**

| product | barrier (kcal/mol) | reaction energy (kcal/mol) |
|---|---|---|
| S[C@H]1[C@@H](CCl)[C@H]2C=C[C@@H]1O2 | 22 ± 1 | -12 ± 1 |
| S=C[C@H](CCl)[C@@H]1C=COC1 | 29 ± 1 | -6 ± 1 |
| S=C[C@H](CCl)[C@@H]1CC=CO1 | 31 ± 1 | -8 ± 1 |
| ClC/C=C\SC1C=CCO1 | 36 ± 1 | -4 ± 1 |
| S[C@H](/C=C/Cl)[C@@H]1C=COC1 | 46 ± 1 | -4 ± 1 |
| S[C@H](/C=C\Cl)[C@@H]1CC=CO1 | 50 ± 1 | -8 ± 1 |

**C=CC=C.FC(F)(F)O/C=C/CCl**

| product | barrier (kcal/mol) | reaction energy (kcal/mol) |
|---|---|---|
| FC(F)(F)O[C@H]1CC=CC[C@@H]1CCl | 23 ± 1 | -48 ± 1 |
| C=C[C@H](C)[C@@H](/C=C/Cl)OC(F)(F)F | 37 ± 1 | -23 ± 1 |
| C/C=C\CC(/C=C/Cl)OC(F)(F)F | 47 ± 2 | -23 ± 1 |

**O=CO.S/C=C\CCl**

| product | barrier (kcal/mol) | reaction energy (kcal/mol) |
|---|---|---|
| OC(O)C(C=S)CCl | 30 ± 1 | -2 ± 1 |
| O=COC(S)CCCl | 33 ± 1 | -17 ± 1 |
| O=COC(CS)CCl | 36 ± 1 | -15 ± 1 |
| OC(O)C(S)/C=C\Cl | 46 ± 1 | 1 ± 1 |
| O[C@H]1O[C@H](S)[C@@H]1CCl | 53 ± 1 | 7 ± 1 |